Calculated reactions and barriers (gas phase, no zero-point energy; reactants and products apart; from a machine-learned potential, ±0.6 kcal/mol)

reactant: N[CH:2]1[CH:3]=C(Cl)[CH2:4]1.OC1CP[BH:1]C1
product: [NH2+]=[CH:2][CH:3](C(Cl)=[CH2:4])[BH-:1]1CC(O)CP1
bonds: broken C2–C4; formed B1–C3
barrier: 17.1 kcal/mol
reaction energy: -21.9 kcal/mol

reactant: B1CC([OH:1])CP1.NC1C[C:3](Cl)=[CH:2]1
product: N[C@@H]1C[C@H:3](Cl)[C@H:2]1[O:1][C@@H]1CBPC1
bonds: broken O1–H4; formed O1–C2, H4–C3
barrier: 54.8 kcal/mol
reaction energy: -22.4 kcal/mol

reactant: B1CC([OH:1])CP1.NC1C[C:3](Cl)=[CH:2]1
product: N[C@@H]1C[C@@H:3](Cl)[C@@H:2]1[O:1][C@@H]1CBPC1
bonds: broken O1–H4; formed O1–C2, H4–C3
barrier: 55.1 kcal/mol
reaction energy: -22.1 kcal/mol

* * *

reactant: O=[C:1]=C1C[C@@H](S)[C@H:2]1[F:3]
product: O=[C:1](C1=[CH:2]C(S)C1)[F:3]
bonds: broken C2–F3; formed C1–F3
barrier: 49.5 kcal/mol
reaction energy: -17.8 kcal/mol

reactant: O=[C:1]=C1C[C@@H:2]([SH:3])[C@H:4]1F
product: O=[CH:1]/C(C[CH:2]=[S:3])=[CH:4]\F
bonds: broken C2–C4, S3–H5; formed C1–H5
barrier: 55.8 kcal/mol
reaction energy: -6.8 kcal/mol

reactant: O=[C:1]=C1[C@H](F)[C@H:3]([SH:4])[CH2:2]1
product: O=[CH:1]C(C(F)[CH:3]=[S:4])=[CH2:2]
bonds: broken C2–C3, S4–H5; formed C1–H5
barrier: 58.4 kcal/mol
reaction energy: -4.8 kcal/mol

reactant: O=C=C1C[C@@H:1]([SH:2])[C@H:3]1F
product: O=C=C(C[CH:1]=[S:2])[CH2:3]F
bonds: broken C1–C3, S2–H4; formed C3–H4
barrier: 71.0 kcal/mol
reaction energy: -4.1 kcal/mol

reactant: F[C@H]1C(=[C:2]=[O:1])C[C@H]1[SH:3]
product: F[C@H]1C2=[C:2]([OH:1])[S:3][C@@H]1C2
bonds: broken S3–H4; formed O1–H4, C2–S3
barrier: 77.1 kcal/mol
reaction energy: 53.0 kcal/mol

reactant: O=C=C1[C@H](F)[C@H:2]([SH:3])[CH2:1]1
product: O=C=C1C(F)[CH:2]=[CH:1]1.[SH2:3]
bonds: broken C1–H4, C2–S3; formed S3–H4
barrier: 81.8 kcal/mol
reaction energy: 26.9 kcal/mol

* * *

reactant: C/C(S)=[C:2](/[S:1]C)[O:3][C:4](C)=S
product: CC(S)=[C:2]=[O:3].C[S:1][C:4](C)=S
bonds: broken S1–C2, O3–C4; formed S1–C4
barrier: 44.2 kcal/mol
reaction energy: 11.7 kcal/mol

reactant: CS/C([O:1][C:2](=S)[CH3:3])=[C:4](/C)S
product: CSC(=[O:1])[CH:4](C)S.S=[C:2]=[CH2:3]
bonds: broken O1–C2, C3–H5; formed C4–H5
barrier: 61.9 kcal/mol
reaction energy: 12.3 kcal/mol

reactant: CS/C(OC([CH3:1])=[S:2])=C(/C)S
product: CS/C(OC(=[CH2:1])[SH:2])=C(/C)S
bonds: broken C1–H3; formed S2–H3
barrier: 64.3 kcal/mol
reaction energy: 14.6 kcal/mol

reactant: CS/C(=C(/C)S)[O:1][C:2](=S)[CH3:3]
product: CS/C(=C(/C)S)[OH:1].S=[C:2]=[CH2:3]
bonds: broken O1–C2, C3–H4; formed O1–H4
barrier: 66.3 kcal/mol
reaction energy: 30.4 kcal/mol

* * *

reactant: C[C@:1]1([NH:2]N)[C@H](P)[O:3]1
product: C/[C:1](C(P)[OH:3])=[N:2]\N
bonds: broken C1–O3, N2–H4; formed O3–H4
barrier: 26.5 kcal/mol
reaction energy: -21.2 kcal/mol

reactant: C[C@@]1(NN)[O:1][C@H:2]1[PH2:3]
product: CC(NN)([OH:1])[CH:2]=[PH:3]
bonds: broken O1–C2, P3–H4; formed O1–H4
barrier: 45.6 kcal/mol
reaction energy: -12.9 kcal/mol

reactant: C[C@@:1]1([NH:2]N)O[C@H:3]1P
product: C/[C:1](O[CH2:3]P)=[N:2]\N
bonds: broken C1–C3, N2–H4; formed C3–H4
barrier: 51.9 kcal/mol
reaction energy: -16.7 kcal/mol

* * *

reactant: CCO[C@]1(C)[C@H:1]([NH2:2])[P:3]1C
product: CCOC(C)([CH:1]=[NH:2])[PH:3]C
bonds: broken C1–P3, N2–H4; formed P3–H4
barrier: 43.2 kcal/mol
reaction energy: 0.5 kcal/mol

reactant: CC[O:1][C@:2]1(C)[C@H:3]([NH2:4])[P:5]1C
product: C/[C:2]([CH:3]=[NH:4])=[P:5]\C.CC[OH:1]
bonds: broken O1–C2, C3–P5, N4–H6; formed O1–H6
barrier: 45.4 kcal/mol
reaction energy: 8.6 kcal/mol

reactant: CCO[C@:1]1(C)[C@H:2](N)[P:3]1C
product: CCO[CH:1](C)/[C:2](N)=[P:3]\C
bonds: broken C1–P3, C2–H4; formed C1–H4
barrier: 60.6 kcal/mol
reaction energy: -6.5 kcal/mol

reactant: CC[O:1][C@@:2]1(C)P(C)[C@H:3]1[NH2:4]
product: CC[OH+:1][C-:2](C)P(C)[CH:3]=[NH:4]
bonds: broken C2–C3, N4–H5; formed O1–H5
barrier: 65.5 kcal/mol
reaction energy: 64.7 kcal/mol

reactant: CC[O:1][C@:2]1([CH3:3])[C@H](N)P1C
product: CC[OH:1].CP1C(N)[C:2]1=[CH2:3]
bonds: broken O1–C2, C3–H4; formed O1–H4
barrier: 73.7 kcal/mol
reaction energy: 26.3 kcal/mol

* * *

reactant: O=C1C(P)[C:4]1=[CH2:3].O=C1C([SH:2])=[C:1]1F
product: O=C1C(=[S:2])[C@@:1]1(F)[C@:4]1([CH3:3])C(=O)[C@H]1P
bonds: broken S2–H5; formed C1–C4, H5–C3
barrier: 25.3 kcal/mol
reaction energy: -22.8 kcal/mol

reactant: C=C1C(P)[C:3]1=[O:4].O=C1C([SH:2])=[C:1]1F
product: C=C1[C@@H](P)[C@@:3]1([C@@:1]1(F)C(=O)C1=[S:2])[OH:4]
bonds: broken S2–H5; formed C1–C3, H5–O4
barrier: 25.9 kcal/mol
reaction energy: -10.9 kcal/mol